Easiest reactions found, calculated (gas phase, electronic energies; products apart; closed-shell steps only; from a machine-learned potential)

reactant: CC(O)(CN)ON
product: CC(=O)CN.NO
barrier: 211 ± 2 kJ/mol
reaction energy: +59 ± 2 kJ/mol

reactant: CC(O)(CN)ON
product: C=C(CN)ON.O
barrier: 282 ± 2 kJ/mol
reaction energy: +104 ± 2 kJ/mol

reactant: CC(O)(CN)ON
product: C.NCC(=O)ON
barrier: 375 ± 2 kJ/mol
reaction energy: +6 ± 2 kJ/mol

---

reactant: C=NCC(C)(C)C(C)=N
product: C=NCNC(C)=C(C)C
barrier: 193 ± 3 kJ/mol
reaction energy: +39 ± 3 kJ/mol

reactant: C=NCC(C)(C)C(C)=N
product: C=N[C@@H]1C(C)(C)[C@@]1(C)N
barrier: 362 ± 9 kJ/mol
reaction energy: +49 ± 3 kJ/mol

reactant: C=NCC(C)(C)C(C)=N
product: C.C=NCC(C)(C)C#N
barrier: 416 ± 3 kJ/mol
reaction energy: +12 ± 3 kJ/mol

reactant: C=NCC(C)(C)C(C)=N
product: C=NCC(C)C.CC#N
barrier: 418 ± 3 kJ/mol
reaction energy: +23 ± 3 kJ/mol

reactant: C=NCC(C)(C)C(C)=N
product: CCN1CC(C)(C)C1=N
barrier: 426 ± 3 kJ/mol
reaction energy: -16 ± 3 kJ/mol

reactant: C=NCC(C)(C)C(C)=N
product: CC1=NN(C)CC1(C)C
barrier: 430 ± 9 kJ/mol
reaction energy: -6 ± 3 kJ/mol